Calculated reactions (gas phase, no zero-point energy; reactants and products apart)

OC(=CC=[CH2:1])[OH:2] → OC(/C=C\[CH3:1])=[O:2] ([1,5] hydrogen shift): broken O2–H3; formed C1–H3; ΔE -23.3 ± 0.2 kcal/mol, activation energy 17.5 ± 0.3 kcal/mol

O[C:2](O)=CC=[CH2:1] → O[C:2]1(O)C=C[CH2:1]1 (ring closure (ring of 4)): formed C1–C2; ΔE 13.2 ± 0.2 kcal/mol, activation energy 47.4 ± 0.2 kcal/mol

C=CC=[C:1]([OH:2])[OH:3] → C=CC=[C:1]=[O:3].[OH2:2] (loss of water): broken C1–O2, O3–H4; formed O2–H4; ΔE 13.0 ± 0.2 kcal/mol, activation energy 47.9 ± 0.3 kcal/mol

C=C[CH:1]=C(O)[OH:2] → C=C[CH2:1]C(O)=[O:2] ([1,3] hydrogen shift): broken O2–H3; formed C1–H3; ΔE -20.5 ± 0.2 kcal/mol, activation energy 49.3 ± 0.2 kcal/mol

* * *

C/C([CH2:1]O)=[N:2]/C[CH:3]=[S:4] → C/C(=[CH:1]/O)[N:2]1C[CH:3]1[SH:4] (rearrangement): broken C1–H5; formed N2–C3, S4–H5; ΔE 10.4 ± 0.6 kcal/mol, activation energy 37.5 ± 0.6 kcal/mol

C/C(=N/C[CH:2]=S)[CH2:1]O → C/C(=N/C[CH2:2][S-])[CH:1]=[OH+] ([1,5] hydrogen shift): broken C1–H3; formed C2–H3; ΔE 36.3 ± 2.1 kcal/mol, activation energy 40.3 ± 2.1 kcal/mol

C/C(CO)=N/[CH2:1]C=[S:2] → C/C(CO)=N/[CH:1]=C/[SH:2] ([1,3] hydrogen shift): broken C1–H3; formed S2–H3; ΔE -2.6 ± 0.6 kcal/mol, activation energy 54.4 ± 0.6 kcal/mol

C/C(=N/[CH2:3]C=S)[CH2:1][OH:2] → CC(/N=[CH:3]/C=S)=[CH2:1].[OH2:2] (loss of water): broken C1–O2, C3–H4; formed O2–H4; ΔE 3.3 ± 0.6 kcal/mol, activation energy 56.0 ± 0.6 kcal/mol

C/[C:1](C[OH:2])=[N:3]/CC=S → C[C:1]1([NH:3]CC=S)C[O:2]1 (rearrangement): broken O2–H4; formed C1–O2, N3–H4; ΔE 12.8 ± 0.6 kcal/mol, activation energy 67.4 ± 0.6 kcal/mol

* * *

CC1C(=N)[CH:2]=[CH:1]1.CSCC([CH3:3])=[NH:4] → CSCC(=[CH2:3])[NH:4][C@H:2]1C(=N)[C@@H](C)[CH2:1]1 (addition): broken C3–H5; formed C1–H5, C2–N4; ΔE -20.9 ± 0.8 kcal/mol, activation energy 40.2 ± 0.8 kcal/mol